Calculated relative energies of isomers, kcal/mol (gas phase, electronic energies; best shapes found)

| isomer | energy |
|---|---|
| C/C=C1\OCCCC1(Cl)Cl | 0.0 |
| C=CCC(Cl)(Cl)C(=O)CC | 1.0 ± 0.7 |
| CCC(=O)C(Cl)(Cl)C1CC1 | 7.0 ± 0.7 |
| C=CCC(Cl)(Cl)/C(O)=C/C | 11.2 ± 0.7 |
| C=CCOC(CC)=C(Cl)Cl | 27.1 ± 0.7 |

| isomer | energy |
|---|---|
| CCC(C)(C)C(=O)O | 0.0 |
| C=C(CC)C(C)(O)O | 26.2 ± 0.3 |
| CCC1(C)CC1(O)O | 36.7 ± 0.3 |

| isomer | energy |
|---|---|
| CCC1CNPO1 | 0.0 |
| C/C=C/CNPO | 6.5 ± 0.5 |
| OPNCC1CC1 | 14.9 ± 0.5 |
| CCC/C=[NH+]/P[O-] | 16.7 ± 0.5 |
| C=NPOCCC | 18.7 ± 0.5 |
| CCC(O)CN=P | 32.2 ± 0.5 |
| CC[C-]1C[NH2+]PO1 | 71.1 ± 0.5 |

| isomer | energy |
|---|---|
| C/C=N\CC1(CC)CP1 | 0.0 |
| C/C=N\C/C(=C\P)CC | 4.2 ± 0.6 |
| C/C=N\C/C(=C\C)CP | 4.3 ± 0.6 |